Isomers by computed energy, kcal/mol (electronic energies, gas phase; best shapes found; from a machine-learned potential)

C=C(O)C(C)(C)SS[SiH2]O < CC(=O)C(C)(CO)SS[SiH3] < C[C@]1(SS[SiH3])COC[C@@H]1O < C=C(O)C(C)(CO)SS[SiH3]
0.0, 33.5 ± 0.7, 42.0 ± 0.7, 45.8 ± 0.7

CC/C(N)=C/[C]N=N < C#C[N-]/[NH+]=C(\N)CC < CCC1(N)C=C=NN1 < CCC1([NH3+])C=C=N[N-]1
0.0, 16.2 ± 2.1, 36.6 ± 2.1, 56.5 ± 2.1

COCC1(C)CCCCN1 < C=CCCC(C)(N)COC < C=NC(C)(CCC)COC
0.0, 15.9 ± 0.7, 19.8 ± 0.7

CN(C=O)CCO < CN(C)COC=O < CN1COC(O)C1 < CN(CO)CC=O < C=NCC(O)OC < CN(/C=C/O)CO
0.0, 6.3 ± 0.5, 12.7 ± 0.5, 19.7 ± 0.5, 23.0 ± 0.5, 26.8 ± 0.5

O=CC(=O)OS[SiH2]O < O=CC(=O)O[SiH2]SO < O=CC1(O)O[SiH2]SO1 < O[C@H]1O[C@]12O[SiH2]SO2
0.0, 4.8 ± 0.6, 8.0 ± 0.6, 26.7 ± 0.6

C[C@H]1S[C@@H]1CN=N < C=CC(S)CN=N < C=NNC/C=C/S < C=CC([S-])CN=[NH2+] < C=CC([S-])C[NH+]=N
0.0, 6.7 ± 0.5, 7.3 ± 0.5, 28.0 ± 0.5, 36.8 ± 0.5

C=NCCC=C=CC#CC < CC#CC#CC1CCN1C < CC=C=C=C1[C@H]2[C@@H]1CN2C < CN1CC[C@H]1[C@@]12C3=C1[C@]32C
0.0, 6.5 ± 0.7, 28.5 ± 0.7, 77.2 ± 0.8

C=C(C=O)CF < C=CC(=O)CF < FC[C@]12C[C@H]1O2
0.0, 0.6 ± 0.4, 57.6 ± 0.4

CCCC(F)(F)C(N)=O < CCCC(F)(F)C(=N)O < C[C@H]1CC(F)(F)[C@@H](N)O1 < C[C@H]1CC(F)(F)[C@@]1(N)O
0.0, 12.9 ± 0.6, 14.7 ± 0.6, 24.1 ± 0.6

C=C(CCC)N(C)C < C=C(C(C)C)N(C)C < C=C([C-](C)C)[NH+](C)C
0.0, 0.5 ± 0.6, 58.6 ± 0.6